Calculated reactions, lowest barriers found (gas phase, electronic energies; reactants and products apart; closed-shell steps only; from a machine-learned potential)

reaction, reaction energy, barrier (kcal/mol)
C[Si](C)(C)O/C=C/O>>C=[Si](C)C.O=CCO  66.8 ± 0.6  67.5 ± 0.6
C[Si](C)(C)O/C=C/O>>C[SiH](C)C.O=C=CO  58.8 ± 0.6  71.5 ± 0.6
C[Si](C)(C)O/C=C/O>>C=[Si](C)C.O/C=C/O  78.6 ± 0.6  77.3 ± 0.6
C[Si](C)(C)O/C=C/O>>C[Si](C)(C)[OH+]/C=[C-]/O  77.6 ± 0.6  78.1 ± 0.6
C[Si](C)(C)O/C=C/O>>C#CO[Si](C)(C)C.O  28.1 ± 0.6  80.1 ± 0.6
N[C@@H]1C[C@H]2N[C@@]12S>>NC1CCNC1=S  -50.0 ± 0.5  48.2 ± 0.5
N[C@@H]1C[C@H]2N[C@@]12S>>N[C@@H]1C[C@@H](N)C1=S  -16.0 ± 0.5  58.9 ± 0.5
N[C@@H]1C[C@H]2N[C@@]12S>>N=C1[C@H](N)C[C@@H]1S  -19.5 ± 0.5  60.7 ± 2.1
N[C@@H]1C[C@H]2N[C@@]12S>>NC1=C(S)C(N)C1  -18.9 ± 0.5  65.1 ± 0.5
N[C@@H]1C[C@H]2N[C@@]12S>>N[C@@H]1C=C[C@]1(N)S  -9.8 ± 0.5  70.2 ± 0.5
C[Si](C)(C)O/C=C/CN>>C=[Si](C)C.NCCC=O  67.9 ± 0.6  70.0 ± 0.7
C[Si](C)(C)O/C=C/CN>>C[Si](C)(C)O/C=[C-]/C[NH3+]  70.1 ± 0.6  72.0 ± 0.6
C[Si](C)(C)O/C=C/CN>>C[SiH](C)C.NCC=C=O  47.6 ± 0.6  72.8 ± 0.6
C[Si](C)(C)O/C=C/CN>>C[Si](C)(C)O[C@@H]1C[C@H]1N  8.1 ± 0.6  75.4 ± 0.6
C[Si](C)(C)O/C=C/CN>>C[Si](C)(C)OCC1CN1  12.1 ± 0.6  82.1 ± 0.7
C[Si](C)(C)O/C=C/CN>>C#CCN.C[Si](C)(C)O  27.8 ± 0.6  84.4 ± 0.6
C1C2[SiH2]ON12.CC1=C2CC12N>>CC1=C(N)C[C@@]12O[SiH2][C@@H]1CN12  -117.7 ± 0.8  6.0 ± 0.8
CC1C[Br+]1>>C[CH+]CBr  16.2 ± 0.3  18.2 ± 0.3
CC1C[Br+]1>>C1C[Br+]C1  7.5 ± 0.3  30.9 ± 0.3
CC1C[Br+]1>>CC[CH+]Br  10.9 ± 0.3  33.3 ± 0.3
CC1C[Br+]1>>C[C+](C)Br  -1.9 ± 0.3  35.0 ± 0.3
C[Si](C)(C)O/C=C/CCO>>C=CCO[Si](C)(C)C.C=O  24.7 ± 0.7  51.3 ± 0.7
C[Si](C)(C)O/C=C/CCO>>C[Si](C)(C)OC1CCCO1  -16.0 ± 0.7  62.8 ± 0.7
C[Si](C)(C)O/C=C/CCO>>C/C=C/O[Si](C)(C)C.C=O  19.9 ± 0.7  93.0 ± 0.7